Calculated reactions, lowest barriers found (gas phase, no zero-point energy; reactants and products apart; closed-shell steps only; from a machine-learned potential)

**CC(=O)C/C=[NH+]/[B-](F)(F)F**
  CC(=O)C/C=N/B(F)F.F   Ea = 2.04 ± 0.03 eV   energy change 1.88 ± 0.03 eV  (loss of hydrogen fluoride)


**NC1C=NC(Cl)=CNN1**
  NC1=CN=C(Cl)CNN1   Ea = 1.49 ± 0.03 eV   energy change -0.38 ± 0.03 eV  ([1,5] hydrogen shift)
  NC1CN=C(Cl)C=NN1   Ea = 1.65 ± 0.03 eV   energy change -0.50 ± 0.03 eV  ([1,5] hydrogen shift)
  Cl[C-]1N=C[C@@H]2NN[C@H]1[NH2+]2   Ea = 1.89 ± 0.03 eV   energy change 1.85 ± 0.03 eV  (ring closure (ring of 5))
  N=C/C(Cl)=N\[C@@H]1N[C@H]1N   Ea = 1.91 ± 0.09 eV   energy change 0.02 ± 0.03 eV  ([1,5] shift of a group)
  N=C[C@@]1(Cl)N=C[C@H](N)N1   Ea = 2.02 ± 0.09 eV   energy change -1.32 ± 0.03 eV  ([1,3] shift of a group)
  ClC1=CNN=CC=N1.N   Ea = 2.49 ± 0.03 eV   energy change 0.76 ± 0.03 eV  (loss of ammonia)
  ClC1=N[C@@H]2N[C@@H]2NNC1   Ea = 2.70 ± 0.03 eV   energy change 0.46 ± 0.03 eV


**CNC(C)(O)Cl.N=C=CC(=O)Cl**
  CN(C(=O)C=C=N)C(C)(O)Cl.Cl   Ea = 0.74 ± 0.04 eV   energy change -0.36 ± 0.04 eV


**FC1=CC[C@@H]2O[C@H]12**
  C=C/C(F)=C\C=O   Ea = 1.85 ± 0.09 eV   energy change -0.53 ± 0.02 eV
  FC1=CCC=[O+][CH-]1   Ea = 2.22 ± 0.09 eV   energy change 1.13 ± 0.02 eV  (ring opening)
  FC1=C[C@@H]2C[C@H]1O2   Ea = 2.47 ± 0.09 eV   energy change 1.04 ± 0.02 eV  ([1,3] shift of a group)
  OC1C=CC(F)=C1   Ea = 2.50 ± 0.09 eV   energy change -0.56 ± 0.02 eV
  OC1C=CC=C1F   Ea = 2.93 ± 0.02 eV   energy change -0.46 ± 0.02 eV
  FC1=COC=CC1   Ea = 2.95 ± 0.02 eV   energy change -0.52 ± 0.02 eV


**C=C(BO)ONC**
  C=[NH+][BH-](O)C(C)=O   Ea = 1.49 ± 0.02 eV   energy change -1.84 ± 0.02 eV
  C=N.CC(=O)BO   Ea = 1.68 ± 0.02 eV   energy change -0.92 ± 0.02 eV
  CNOC1(C)BO1   Ea = 2.22 ± 0.02 eV   energy change 1.00 ± 0.02 eV


**Nc1no[nH][nH]o1**
  N=N.NC(=O)N=O   Ea = 0.29 ± 0.02 eV   energy change -1.31 ± 0.09 eV  (retro-[4+2] cycloaddition)
  N=[NH+]O/N=C(/N)[O-]   Ea = 0.58 ± 0.02 eV   energy change 0.11 ± 0.02 eV  (ring opening)
  N=c1[nH]o[nH][nH]o1   Ea = 2.83 ± 0.02 eV   energy change 0.90 ± 0.02 eV  ([1,3] hydrogen shift)


**C/C=C(\C)C(CC=O)OC=N**
  C/C=C(C)/C=C/C=O.N=CO   Ea = 2.78 ± 0.03 eV   energy change 0.28 ± 0.03 eV
  C#N.C/C=C(\C)C(O)CC=O   Ea = 3.04 ± 0.03 eV   energy change 0.54 ± 0.03 eV  (loss of hydrogen cyanide)
  CC1=C(OC=N)CCOC1C   Ea = 3.10 ± 0.03 eV   energy change -0.14 ± 0.03 eV


**O=C(Br)OCCF**
  C=CF.O=C(O)Br   Ea = 2.31 ± 0.02 eV   energy change 0.65 ± 0.02 eV
  FCCBr.O=C=O   Ea = 2.37 ± 0.03 eV   energy change -0.81 ± 0.02 eV  (loss of carbon dioxide)
  C=COC(=O)Br.F   Ea = 2.95 ± 0.02 eV   energy change 0.54 ± 0.02 eV  (loss of hydrogen fluoride)
  O=C(F)OCCBr   Ea = 3.39 ± 0.03 eV   energy change -0.48 ± 0.02 eV